Easiest reactions found, calculated (gas phase, no zero-point energy; reactants and products apart; closed-shell steps only; from a machine-learned potential, ±0.8 kcal/mol)

COC(=O)OCS(C)(=O)=O.NO

| product | barrier (kcal/mol) | reaction energy (kcal/mol) | kind |
|---|---|---|---|
| COC(O)(NO)OCS(C)(=O)=O | 37.6 | -0.2 | addition |
| COC(O)(ON)OCS(C)(=O)=O | 42.0 | -0.2 | addition |
| COC(=O)OCS(C)(=O)(O)ON | 45.5 | 39.1 | addition |
| COC(=O)OCS(C)(=O)(O)NO | 52.5 | 46.9 | addition |
| C.COC(=O)OCS(=O)(=O)ON | 90.3 | -6.8 |  |

* * *

COC(=O)OCC1CO1.NO

| product | barrier (kcal/mol) | reaction energy (kcal/mol) | kind |
|---|---|---|---|
| CO[C@@](O)(ON)OC[C@@H]1CO1 | 41.4 | 3.3 | addition |
| CO[C@@](O)(NO)OC[C@H]1CO1 | 43.1 | 3.7 | addition |
| CO.O=C(NO)OCC1CO1 | 43.4 | 2.8 |  |
| COC(=O)ON.OCC1CO1 | 46.9 | 0.7 |  |
| CO.NOC(=O)OCC1CO1 | 51.4 | 4.0 |  |

* * *

COC(=O)OC[Si](C)(C)C.NO

| product | barrier (kcal/mol) | reaction energy (kcal/mol) | kind |
|---|---|---|---|
| COC(O)(ON)OC[Si](C)(C)C | 41.9 | 3.6 | addition |
| CO.C[Si](C)(C)COC(=O)NO | 43.4 | 2.8 |  |
| COC(O)(NO)OC[Si](C)(C)C | 43.6 | 4.2 | addition |

* * *

COCCOC(=O)OC.NO

| product | barrier (kcal/mol) | reaction energy (kcal/mol) | kind |
|---|---|---|---|
| COCCOC(O)(OC)ON | 41.5 | 5.4 | addition |
| COCCOC(O)(NO)OC | 45.2 | 5.5 | addition |
| CO.COCCOC(=O)NO | 45.5 | 2.8 |  |
| CO.COCCOC(=O)ON | 47.1 | 4.4 |  |

* * *

COC(=O)OCCO.NO

| product | barrier (kcal/mol) | reaction energy (kcal/mol) | kind |
|---|---|---|---|
| CO.O=C(NO)OCCO | 44.0 | 3.3 |  |
| COC(=O)NO.OCCO | 44.9 | 1.8 |  |
| COC(=O)ON.OCCO | 52.9 | 2.6 |  |
| COC(=O)OCCON.O | 70.9 | -2.7 |  |

* * *

COC(=O)OCCc1ccccc1.NO

| product | barrier (kcal/mol) | reaction energy (kcal/mol) | kind |
|---|---|---|---|
| COC(=O)NO.OCCc1ccccc1 | 38.8 | 1.9 |  |

* * *

C=CCCOC(=O)OC.NO

| product | barrier (kcal/mol) | reaction energy (kcal/mol) | kind |
|---|---|---|---|
| C=CCCOC(O)(OC)ON | 41.2 | 5.3 | addition |
| C=CCCO.COC(=O)NO | 43.0 | 1.4 |  |
| C=CCCOC(=O)NO.CO | 43.0 | 2.7 |  |
| COC(=O)OCCCCON | 52.0 | -16.4 | addition |

* * *

COC(=O)OCC#N.NO

| product | barrier (kcal/mol) | reaction energy (kcal/mol) | kind |
|---|---|---|---|
| COC(O)(NO)OCC#N | 38.7 | 2.5 | addition |
| COC(O)(ON)OCC#N | 41.5 | 0.9 | addition |
| CO.N#CCOC(=O)ON | 44.0 | 4.4 |  |
| COC(=O)OCC(=N)ON | 50.0 | -15.1 | addition |